Partners for COC1=CC(=O)NC1=O: lowest calculated barriers found (gas phase, electronic energies; reactants and products apart; machine-learned potential, ±0.8 kcal/mol)

| partner | products | barrier (kcal/mol) | reaction energy (kcal/mol) |
|---|---|---|---|
| hydrazine | COC1=CC(O)(NN)NC1=O | 34.5 | -2.4 |
| cyclopentadiene | CO[C@]12C(=O)NC(=O)[C@H]1[C@H]1C=C[C@@H]2C1 | 15.6 | -26.1 |
| vinyl alcohol | COC1=CC(=O)NC1(O)CC=O | 21.0 | -13.8 |
| dimethylborane | CO[C@H]1C(=O)NC(=O)[C@@H]1B(C)C | 7.2 | -29.6 |
| performic acid | CO[C@]12O[C@H]1C(=O)NC2=O.O=CO | 21.2 | -41.1 |
| methanol | CO.COC1=CC(=O)N=C1O | 38.1 | 19.9 |